Isomers by computed energy, kcal/mol (electronic energies, gas phase; best shapes found; machine-learned potential, ±0.6 kcal/mol)

CO/N=C(\OP)C(=O)Cl < COC1(Cl)ON=C1OP < CON1OC(Cl)=C1OP
0.0, 22.2, 71.0

CC(CN)C(=O)C(=O)O < C/C(CN)=C(\O)C(=O)O ≈ CC1CNC(O)(O)C1=O < C[C@@H]1CN[C@]1(O)C(=O)O
0.0, 3.0, 3.0, 11.6

COCC/C([O-])=C\C(=O)CC1CC1 < COCCC(=O)C/C([O-])=C/C1CC1 < [CH2-]C[C@@H]1CC(=O)[C@@H]1C(=O)CCOC
0.0, 17.8, 63.8

CC(CS)C(=O)CF < CC(CO)C(=S)CF < C[C@@H]1CO[C@@]1(S)CF
0.0, 11.0, 19.5